Computed reactions, easiest found (electronic energies, gas phase; relative to separate molecules; from a machine-learned potential, ±0.8 kcal/mol)

reactant: CC1(N)C=CN1.O=NC1OC1=O
product: C[C@@]1(N)N=C[C@H]1O[C@@H]1O[C@@H]1N=O
reaction energy: -13.6 kcal/mol
barrier: 54.9 kcal/mol